Calculated reaction energies (gas phase, electronic energies; products apart; closed-shell steps only; from a machine-learned potential, ±0.6 kcal/mol)

Reactions of O=C[C@]12CSCO[C@H]1O2
  O/C=C1/CSCO[C]O1   ΔE = +36.9 kcal/mol
  [CH]SCC(O)(C=O)C=O   ΔE = +39.5 kcal/mol
  O=C=C1CSCOCO1   ΔE = +10.8 kcal/mol
  O=CC1CSCOC1=O   ΔE = -30.2 kcal/mol
  O=C1OCSC/C1=C/O   ΔE = -35.2 kcal/mol
  O=CC1=CSCOC1O   ΔE = -17.1 kcal/mol
  OC1=COCSC1.[C-]#[O+]   ΔE = -5.9 kcal/mol  (loss of carbon monoxide)